Partners for C#CCCC#N: lowest calculated barriers found (electronic energies, gas phase; relative to separate molecules; machine-learned potential, ±0.6 kcal/mol)

| partner | products | barrier (kcal/mol) | reaction energy (kcal/mol) |
|---|---|---|---|
| nitrone | CN1CC(CCC#N)=CO1 | 13.2 | -45.5 |
| phosphaethene | CPC=C=CCC#N | 14.9 | -31.3 |
| vinyl alcohol | C#CCCC(=N)CC=O | 22.8 | -13.6 |
| isoprene | CC1=CCC(CCC#N)=CC1 | 26.6 | -59.3 |
| furan | C#CCCC1=N[C@H]2C=C[C@@H]1O2 | 34.9 | +14.4 |
| phenol | N#CCCC1=C[C@@H]2C=C[C@@]1(O)C=C2 | 37.8 | -5.4 |
| hydrogen fluoride | C#CCCC(=N)F | 45.9 | -3.8 |
| dimethylamine | C#CCCC(=N)N(C)C | 46.4 | -13.2 |
| silane | C=C1CC/C1=N/[SiH3] | 49.0 | -31.9 |
| methylamine | C#CCCC(=N)NC | 49.8 | -14.4 |